Easiest reactions found, calculated (gas phase, electronic energies; reactants and products apart; closed-shell steps only; from a machine-learned potential, ±0.4 kcal/mol)

{
  "reactant": "Cl[SiH2]C1CCC1.O",
  "reactions_kcal_mol": [
    {
      "product": "Cl.O[SiH2]C1CCC1",
      "barrier": 21.4,
      "reaction_energy": 3.3
    },
    {
      "product": "O[SiH](Cl)C1CCC1.[H][H]",
      "barrier": 33.2,
      "reaction_energy": -20.6
    },
    {
      "product": "C1CCC1.O[SiH2]Cl",
      "barrier": 43.7,
      "reaction_energy": -22.6
    }
  ]
}


{
  "reactant": "C=P.[SiH3][SiH2]Cl",
  "reactions_kcal_mol": [
    {
      "product": "[SiH3]PC[SiH2]Cl",
      "barrier": 23.4,
      "reaction_energy": -40.1
    },
    {
      "product": "CP[SiH2][SiH2]Cl",
      "barrier": 27.8,
      "reaction_energy": -39.5,
      "type": "addition"
    },
    {
      "product": "[SiH3][SiH2]CPCl",
      "barrier": 29.8,
      "reaction_energy": -16.9
    },
    {
      "product": "[SiH3]CP[SiH2]Cl",
      "barrier": 34.2,
      "reaction_energy": -39.6
    },
    {
      "product": "PC[SiH2][SiH2]Cl",
      "barrier": 34.7,
      "reaction_energy": -34.1,
      "type": "addition"
    },
    {
      "product": "[SiH3][SiH](Cl)CP",
      "barrier": 35.3,
      "reaction_energy": -36.8,
      "type": "addition"
    },
    {
      "product": "CP[SiH]([SiH3])Cl",
      "barrier": 38.8,
      "reaction_energy": -41.1,
      "type": "addition"
    }
  ]
}


{
  "reactant": "CCCCN(O)CNN",
  "reactions_kcal_mol": [
    {
      "product": "CCC/C=N/CNN.O",
      "barrier": 60.2,
      "reaction_energy": -23.1,
      "type": "loss of water"
    },
    {
      "product": "C=NN.CCCCNO",
      "barrier": 64.5,
      "reaction_energy": 14.2
    }
  ]
}


{
  "reactant": "Cl.ClC[SiH2]Cl",
  "reactions_kcal_mol": [
    {
      "product": "ClC[SiH](Cl)Cl.[H][H]",
      "barrier": 37.8,
      "reaction_energy": -19.6
    },
    {
      "product": "CCl.Cl[SiH2]Cl",
      "barrier": 49.4,
      "reaction_energy": -23.9
    }
  ]
}